Isomers, calculated energies in kcal/mol (gas phase, no zero-point energy; best shapes found)

| isomer | energy |
|---|---|
| CC[C@@H](C[SiH3])CN[C@@H](O)Br | 0.0 |
| C[C@H](CC[SiH3])CN[C@@H](O)Br | 2.9 ± 0.7 |
| C[C@H]([SiH3])[C@@H](C)CN[C@@H](O)Br | 5.3 ± 0.7 |

| isomer | energy |
|---|---|
| N#CC(=O)C(=O)C(=O)S | 0.0 |
| N#CC(=O)C(=O)C(O)=S | 0.8 ± 0.6 |
| N=c1oc(=S)c(=O)c1=O | 3.3 ± 0.6 |
| N#CC(=O)C1(O)SC1=O | 6.2 ± 0.6 |
| N#CC1(O)OC(=S)C1=O | 12.4 ± 0.7 |
| N#CC(=[OH+])C(=O)C(=O)[S-] | 30.0 ± 2.1 |

| isomer | energy |
|---|---|
| C[C@@]1(S)[C@H](C=O)P1F | 0.0 |
| CC(=S)C(C=O)PF | 1.5 ± 0.6 |
| C=C(S)C(C=O)PF | 8.6 ± 0.6 |
| C=C(S)/C(=C/O)PF | 10.2 ± 0.6 |
| C=C(S)[C@@H]1[C@@H](O)P1F | 13.9 ± 0.6 |
| O[C@@H]1CC(=S)[C@@H]1PF | 14.3 ± 0.6 |

| isomer | energy |
|---|---|
| CC(CO)C(=S)/C=C\S | 0.0 |
| CC(CO)/C(S)=C/C=S | 0.3 ± 0.6 |
| CC(CO)C(S)=C=CS | 20.1 ± 0.6 |

| isomer | energy |
|---|---|
| CC[C@H]1N[C@@H](C)[C@H](C=S)N1 | 0.0 |
| C/C=N/C(CC)S/C=C/N | 6.0 ± 0.7 |
| CC/C=N/[C@@H](C)[C@@H](N)C=S | 7.4 ± 0.7 |

| isomer | energy |
|---|---|
| N=C(CCO)CCO | 0.0 |
| N/C(=C\CO)CCO | 4.7 ± 0.6 |
| N[C@@]1(CCO)C[C@@H]1O | 13.9 ± 0.6 |